Easiest reactions found, calculated (electronic energies, gas phase; products apart; closed-shell steps only; machine-learned potential)

Reactant: CSC(F)([SiH3])Br
Product: CSC(Br)[SiH2]F
Barrier: 27.4 ± 0.4 kcal/mol
Reaction energy: -55.4 ± 0.4 kcal/mol

Reactant: CSC(F)([SiH3])Br
Product: Br.CSC(F)=[SiH2]
Barrier: 45.8 ± 0.5 kcal/mol
Reaction energy: 37.2 ± 0.4 kcal/mol

Reactant: CSC(F)([SiH3])Br
Product: CSC(=[SiH2])Br.F
Barrier: 63.8 ± 0.4 kcal/mol
Reaction energy: 24.9 ± 0.4 kcal/mol

Reactant: CSC(F)([SiH3])Br
Product: CBr.FC([SiH3])=S
Barrier: 75.9 ± 0.5 kcal/mol
Reaction energy: 14.7 ± 0.4 kcal/mol

Reactant: CSC(F)([SiH3])Br
Product: CF.[SiH3]C(=S)Br
Barrier: 80.3 ± 0.4 kcal/mol
Reaction energy: 18.7 ± 0.4 kcal/mol


Reactant: CC1CSCC1=C=O
Product: O=C[C@]12CSC[C@H]1C2
Barrier: 63.4 ± 0.6 kcal/mol
Reaction energy: 0.0 ± 0.6 kcal/mol

Reactant: CC1CSCC1=C=O
Product: C=CCSCC#CO
Barrier: 68.8 ± 0.6 kcal/mol
Reaction energy: 51.0 ± 0.6 kcal/mol

Reactant: CC1CSCC1=C=O
Product: C=C(C)C(=C=O)CS
Barrier: 78.3 ± 2.1 kcal/mol
Reaction energy: 12.2 ± 0.6 kcal/mol

Reactant: CC1CSCC1=C=O
Product: O=C1C[C@H]2CSC[C@H]12
Barrier: 83.5 ± 0.6 kcal/mol
Reaction energy: 12.6 ± 0.6 kcal/mol

Reactant: CC1CSCC1=C=O
Product: C=C1C(=O)C1C.C=S
Barrier: 83.9 ± 0.6 kcal/mol
Reaction energy: 72.2 ± 0.6 kcal/mol

Reactant: CC1CSCC1=C=O
Product: C/C=C/SCC=C=O
Barrier: 89.7 ± 0.6 kcal/mol
Reaction energy: 17.1 ± 0.6 kcal/mol


Reactant: CC(=O)CCCC(=O)[O-]
Product: C/C([O-])=C/CCC(=O)O
Barrier: 15.1 ± 0.4 kcal/mol
Reaction energy: 11.5 ± 0.4 kcal/mol

Reactant: CC(=O)CCCC(=O)[O-]
Product: C/C([O-])=C\CCC(=O)O
Barrier: 16.8 ± 0.4 kcal/mol
Reaction energy: 16.2 ± 0.4 kcal/mol

Reactant: CC(=O)CCCC(=O)[O-]
Product: CC(=O)CC/C=C(\[O-])O
Barrier: 55.2 ± 0.4 kcal/mol
Reaction energy: 23.2 ± 0.4 kcal/mol

Reactant: CC(=O)CCCC(=O)[O-]
Product: C/C(O)=C\CCC(=O)[O-]
Barrier: 75.0 ± 0.4 kcal/mol
Reaction energy: 15.9 ± 0.4 kcal/mol